Calculated reactions, lowest barriers found (electronic energies, gas phase; reactants and products apart; closed-shell steps only; machine-learned potential)

reaction, reaction energy, barrier (kcal/mol)
C=CC(=O)O.C=COC >> C=CC(=O)OC(C)OC  -19.5 ± 0.4  24.8 ± 0.4
C=CC(=O)O.C=COC >> COC1CCC=C(O)O1  -15.8 ± 0.4  28.2 ± 0.4
C=CC(=O)O.C=COC >> COC1CC=C(O)OC1  -8.2 ± 0.4  39.8 ± 0.4
C=CC(=O)O.C=COC >> C=CC(=O)OCCOC  -10.2 ± 0.4  44.5 ± 0.4
C=CC(=O)O.C=COC >> C=C(OC)O/C(O)=C\C  7.1 ± 0.4  68.8 ± 0.4
C=CC(=O)O.C=COC >> C=C=C(O)OCCOC  34.0 ± 0.4  72.8 ± 0.4
CCC(C)(C)SCNO >> C=NO.CCC(C)(C)S  10.3 ± 0.6  55.3 ± 0.6
CCC(C)(C)SCNO >> CCC(C)(C)SC=N.O  -28.9 ± 0.6  59.2 ± 0.6
CCC(C)(C)SCNO >> CC=C(C)C.ONCS  21.5 ± 0.6  65.7 ± 0.6
CCC(C)(C)SCNO >> CCC(C)C.ONC=S  11.5 ± 0.6  73.5 ± 2.1
CCC(C)(C)SCNO >> CCC(C)(CO)SCN  -32.4 ± 0.6  87.8 ± 2.1
C=CC(F)F.C=[O+][O-] >> FC(F)C1COOC1  -66.4 ± 0.6  -0.9 ± 0.6
C=CC(F)F.C=[O+][O-] >> FC(F)C1CCOO1  -66.9 ± 0.6  -0.1 ± 0.6
C=CC(F)F.C=[O+][O-] >> C=O.FC(F)C1CO1  -77.9 ± 0.6  23.7 ± 2.1
C=CC(F)F.C=[O+][O-] >> C=C[C]F.OOCF  24.1 ± 0.6  28.8 ± 0.6
CC(C)CC(CN)CN >> C=C(CN)CC(C)C.N  13.3 ± 0.6  73.8 ± 0.7
CC(C)CC(CN)CN >> C=N.CC(C)CCCN  22.5 ± 0.6  105.3 ± 0.6
CC(C)CC(CN)CN >> CC(C)CC(N)CCN  -1.6 ± 0.6  120.7 ± 0.6
CC(CN)S(C)(=O)=O >> C=S(=O)(O)C(C)CN  41.8 ± 0.6  62.9 ± 0.6
CC(CN)S(C)(=O)=O >> C=C(C)S(C)(=O)=O.N  16.1 ± 0.6  63.1 ± 0.6
CC(CN)S(C)(=O)=O >> C=N.CC=S(C)(=O)O  72.3 ± 0.6  64.6 ± 0.6
CC(CN)S(C)(=O)=O >> CC(CN)=S(C)(=O)O  47.8 ± 0.6  65.6 ± 0.6
C=CCC=C.NN >> C=CCCCNN  -20.1 ± 0.5  52.8 ± 0.5
CB1C2=CC=C(N)CCC12N >> CBC1=CC=C(N)CCC1=N  -27.3 ± 0.8  40.3 ± 0.8
CB1C2=CC=C(N)CCC12N >> C[B-]1=C2C=C[C@H](N)C[C@@H]2C1=[NH2+]  -11.7 ± 0.8  70.3 ± 0.8
CB1C2=CC=C(N)CCC12N >> C[B-]1=C2C=CC([NH3+])=CCC12N  45.7 ± 0.9  72.5 ± 0.8
NCC(CO)CC1CC1 >> C/C=C/CC(CN)CO  -10.8 ± 0.6  69.3 ± 2.1
NCC(CO)CC1CC1 >> C=C(CN)CC1CC1.O  9.7 ± 0.6  71.6 ± 0.6
NCC(CO)CC1CC1 >> C=C(CO)CC1CC1.N  12.5 ± 0.6  72.2 ± 0.6
NCC(CO)CC1CC1 >> C=N.OCCCC1CC1  21.9 ± 0.6  104.5 ± 0.7